[R]C1=CC1 with methanethiolate: calculated barriers against R (electronic energies, gas phase; relative to the pair in contact; lowest routes found)

R = 2-oxopropyl: CC(=O)CC1=CC1.C[S-] → CSC/C=[C-]/CC(C)=O

barrier, reaction energy (kcal/mol)
R = methoxycarbonyl, 21.4 ± 0.6, -23.6 ± 0.6
R = vinyl, 25.8 ± 0.5, -13.6 ± 0.5
R = chloromethyl, 28.6 ± 0.5, -11.7 ± 0.5
R = 2-oxopropyl, 31.2 ± 0.6, -7.7 ± 0.6
R = dihydroxyboryl, 35.0 ± 2.1, +0.5 ± 0.6